Calculated barriers (electronic energies, gas phase; relative to separate molecules; closed-shell steps only)

reaction, barrier (kcal/mol)
CC1(O)[SiH2]S1.C[C@H]1[C@@H](Br)N1C -> C[C@H]1[C@H](S[C@@](C)(O)[SiH2]Br)N1C | 33.6 ± 0.9
C=C1[C@H](C)[C@H]1Cl -> C=C(Cl)/C=C/C | 51.2 ± 0.5
C=C1[C@H](C)[C@H]1Cl -> CC1C=C1CCl | 65.0 ± 0.5
C=C1[C@H](C)[C@H]1Cl -> C=CC(Cl)C=C | 66.2 ± 0.4
C=C1[C@H](C)[C@H]1Cl -> C=C1C=C1C.Cl | 71.0 ± 0.4
C=C1[C@H](C)[C@H]1Cl -> C=C=C(C)CCl | 75.6 ± 0.4
C=CC1=C(F)N(C)C(=C)O1 -> C=[C-]/[O+]=C(C=C)\C(F)=N\C | 64.8 ± 2.1
C=CC1=C(F)N(C)C(=C)O1 -> CN1C(=O)CCC=C=C1F | 70.6 ± 0.7
C=CC1=C(F)N(C)C(=C)O1 -> C=C1O/C(=C/C)C2(F)CN12 | 91.5 ± 0.8
NC/C(CCO)=C(\N)O -> C=C(CCO)C(=N)O.N | 33.5 ± 0.6
NC/C(CCO)=C(\N)O -> NCC(CCO)C(N)=O | 49.4 ± 0.6
NC/C(CCO)=C(\N)O -> C=C(CN)C(N)O.C=O | 55.4 ± 0.6
NC/C(CCO)=C(\N)O -> C=C(CN)C(N)=O.CO | 59.8 ± 0.7
NC/C(CCO)=C(\N)O -> NC/C(=C/CO)C(N)=O.[H][H] | 62.1 ± 0.6
NC/C(CCO)=C(\N)O -> N=C=C(CN)CCO.O | 63.3 ± 0.6
NC/C(CCO)=C(\N)O -> C=C/C(CN)=C(/N)O.O | 66.9 ± 0.6